Calculated relative energies of isomers, eV (electronic energies, gas phase; best shapes found; machine-learned potential)

isomer,energy
O=CCSC(=O)CCl,0.00
O=CCOC(=S)CCl,0.56 ± 0.02
OC1CO/C(=C\Cl)S1,0.58 ± 0.02
SC1(CCl)OC=CO1,0.87 ± 0.03
O/C=C/OC(=S)CCl,0.98 ± 0.03
O=C(CCl)SC1CO1,1.00 ± 0.02
Cl/C=C1\OCCOS1,1.50 ± 0.03
Cl/C=C1/OCCOS1,1.57 ± 0.02

isomer,energy
CC(=O)CSC(=O)CC#N,0.00
CC(=O)COC(=S)CC#N,0.55 ± 0.03
C=C(O)COC(=S)CC#N,1.04 ± 0.03
CC(=O)CO/C(S)=C\C#N,1.12 ± 0.03

isomer,energy
CC(=O)NCOC(=S)CCl,0.00
CC(=O)NCO/C(S)=C\Cl,0.67 ± 0.03
C/C(O)=N\COC(=S)CCl,0.68 ± 0.03
C=C(O)NCOC(=S)CCl,1.11 ± 0.03

isomer,energy
C=CN(C)C(=O)CCBr,0.00
C=CN(C)/C(O)=C/CBr,0.88 ± 0.03
C/C=[N+](C)\C([O-])=C\CBr,1.42 ± 0.03
C=C[NH+](C)/C([O-])=C/CBr,1.85 ± 0.03

isomer,energy
N#CCOC(=S)/C=C\O,0.00
N#CCOC(=S)CC=O,0.23 ± 0.03
N#CCOC(=S)/C=C/O,0.28 ± 0.03
N=C1COC(=S)C=CO1,0.47 ± 0.03
N#CCO/C(S)=C/C=O,0.68 ± 0.03
C=C=NSC(=O)CC=O,1.07 ± 0.03
OC1CC(=S)OC=C=N1,1.98 ± 0.03
N#C/C=[O+]/C([S-])CC=O,2.65 ± 0.09

isomer,energy
O=NOCO,0.00
O=[N+]([O-])CO,0.05 ± 0.02
[O-]/[N+](O)=C\O,0.49 ± 0.02

isomer,energy
C=C(Cl)C1=CC(Br)CCO1,0.00
C/C(Cl)=C1\C=C(Br)CCO1,0.06 ± 0.03
C/C(Cl)=C1/OC[C@H]2[C@H](Br)[C@@H]12,0.63 ± 0.03
C=CC(Br)/C=C(\O)C(=C)Cl,0.64 ± 0.03
C=C=C1OCC[C@H](Br)[C@H]1Cl,1.03 ± 0.03
C=C(Cl)[C-]1CC(Br)CC=[O+]1,1.92 ± 0.09

isomer,energy
O=C(CCF)SCC(F)(F)F,0.00
FCCC(=S)OCC(F)(F)F,0.63 ± 0.03
FC/C=C(\S)OCC(F)(F)F,1.38 ± 0.03

isomer,energy
C=C1CC[C@H](C)[C@H]1CCl,0.00
CC1(/C=C/Cl)CCCC1,0.14 ± 0.03
C=C(/C=C/Cl)CCCC,0.66 ± 0.03

isomer,energy
CC(=O)SCCCl,0.00
CC1(Cl)OCCS1,0.38 ± 0.02
CC(=S)OCCCl,0.59 ± 0.02
C=C(S)OCCCl,1.40 ± 0.02